Easiest reactions found, calculated (electronic energies, gas phase; products apart; closed-shell steps only)

{"reactant": "C=C1CCCC1C(=O)ON", "reactions_kj_mol": [{"product": "CC1=C(C(=O)ON)CCC1", "reaction_energy": -25, "barrier": 280, "error": 3}, {"product": "C=C1CCC/C1=C(/O)ON", "reaction_energy": 89, "barrier": 310, "error": 3, "type": "[1,3] hydrogen shift"}, {"product": "C=CC(C(=C)C)C(=O)ON", "reaction_energy": 74, "barrier": 370, "error": 9}, {"product": "NO[C@H]1OCC2=CCC[C@@H]21", "reaction_energy": 92, "barrier": 383, "error": 9}, {"product": "O=C1ONC[C@H]2CCC[C@H]12", "reaction_energy": -27, "barrier": 423, "error": 3}]}

* * *

{"reactant": "CC1=CCCN(C)C1(C)Cl", "reactions_kj_mol": [{"product": "CC1=C(C)N(CCl)CCC1", "reaction_energy": -3, "barrier": 292, "error": 3}, {"product": "CN1CCC[C@]2(C)C[C@]12Cl", "reaction_energy": 71, "barrier": 381, "error": 3}, {"product": "C=NCC/C=C(/C)C(C)Cl", "reaction_energy": 82, "barrier": 390, "error": 9}]}

* * *

{"reactant": "CC(O)OOC(=S)C(=O)Cl", "reactions_kj_mol": [{"product": "CC(O)OSC(=O)C(=O)Cl", "reaction_energy": -238, "barrier": 83, "error": 9, "type": "[1,3] shift of a group"}, {"product": "CC(=O)O.O=C(S)C(=O)Cl", "reaction_energy": -319, "barrier": 88, "error": 3, "type": "loss of acetic acid"}, {"product": "CC=O.O=C(Cl)C(=S)OO", "reaction_energy": 77, "barrier": 194, "error": 3, "type": "loss of acetaldehyde"}]}

* * *

{"reactant": "F[C@]12C[C@@]1(OC#CBr)CO2", "reactions_kj_mol": [{"product": "O=C=C(Br)CC1=C(F)OC1", "reaction_energy": -240, "barrier": 135, "error": 3}, {"product": "C=C1COC1(F)OC#CBr", "reaction_energy": -120, "barrier": 139, "error": 3}, {"product": "C=C(CO[C]F)OC#CBr", "reaction_energy": 9, "barrier": 157, "error": 3}]}